Addition, calculated (gas phase, electronic energies; relative to separate molecules; closed-shell steps only; ±0.6 kcal/mol)

(barrier, reaction energy; kcal/mol)
CBC.N#C/C=C/B(O)O → CB(C)C(CC#N)B(O)O: 5.5, -35.4
C#CC/C=C\C#N.C=CO → C#CC/C=C\C(=N)CC=O: 25.1, -12.9
N=C1SC1F.SC(S)C1CC1 → N[C@@]1(S[C@H](S)C2CC2)S[C@H]1F: 29.0, -29.0
C=CO.N#C/C=C\S → N#CC(C=S)CCO: 32.8, -15.2
C=C(C)/C=C\C#N.S → C/C(=C\CC#N)CS: 54.5, -15.1
N#C/C=C\C(F)F.P → N=C=CC(P)C(F)F: 62.0, -0.6